Lowest calculated barriers found (gas phase, electronic energies; products apart; from a machine-learned potential)

Reactant: CC(O)SC1=CCCCO1
Product: CC=O.S=C1CCCCO1
Barrier: 30.8 ± 0.7 kcal/mol
Reaction energy: 8.5 ± 0.7 kcal/mol

Reactant: CC(O)SC1=CCCCO1
Product: C=CO.S=C1CCCCO1
Barrier: 44.6 ± 0.7 kcal/mol
Reaction energy: 17.7 ± 0.7 kcal/mol

Reactant: CC(O)SC1=CCCCO1
Product: CC=O.SC1=CCCCO1
Barrier: 47.0 ± 0.7 kcal/mol
Reaction energy: 15.4 ± 0.7 kcal/mol

Reactant: CC(O)SC1=CCCCO1
Product: C[C@@H]1O[C@@H]2CCCO[C@H]2S1
Barrier: 77.1 ± 0.7 kcal/mol
Reaction energy: -3.1 ± 0.7 kcal/mol

Reactant: CC(O)SC1=CCCCO1
Product: C=CSC1=CCCCO1.O
Barrier: 77.5 ± 0.7 kcal/mol
Reaction energy: 17.4 ± 0.7 kcal/mol

Reactant: CC1(OC#CCl)OCC1=O
Product: C=C1OCC1=O.O=C=CCl
Barrier: 28.8 ± 0.7 kcal/mol
Reaction energy: -11.3 ± 0.7 kcal/mol

Reactant: CC1(OC#CCl)OCC1=O
Product: CC1=C(OC(Cl)=C=O)CO1
Barrier: 31.4 ± 0.8 kcal/mol
Reaction energy: -0.2 ± 0.7 kcal/mol

Reactant: CC1(OC#CCl)OCC1=O
Product: C[C@@]12O[C][C@@](Cl)(CO1)C2=O
Barrier: 49.0 ± 2.1 kcal/mol
Reaction energy: -13.8 ± 0.7 kcal/mol

Reactant: CC1(OC#CCl)OCC1=O
Product: CC(=O)C(=O)CC(Cl)=C=O
Barrier: 51.7 ± 0.7 kcal/mol
Reaction energy: -57.0 ± 0.7 kcal/mol

Reactant: CC1(OC#CCl)OCC1=O
Product: C=C(OC#CCl)C(=O)CO
Barrier: 65.0 ± 0.7 kcal/mol
Reaction energy: 0.0 ± 0.7 kcal/mol

Reactant: C=C(C)[C@@](C)(F)[C@@H](O)[SiH2]C
Product: CC(C)=C(C)F.C[SiH2]C=O
Barrier: 43.1 ± 0.7 kcal/mol
Reaction energy: 18.9 ± 0.7 kcal/mol

Reactant: C=C(C)[C@@](C)(F)[C@@H](O)[SiH2]C
Product: C=C(C)C(=C)C(O)[SiH2]C.F
Barrier: 51.7 ± 0.7 kcal/mol
Reaction energy: 13.7 ± 0.7 kcal/mol

Reactant: C=C(C)[C@@](C)(F)[C@@H](O)[SiH2]C
Product: C=C(C)/C(C)=C(\O)[SiH2]C.F
Barrier: 55.7 ± 0.7 kcal/mol
Reaction energy: 11.2 ± 0.7 kcal/mol

Reactant: C=C(C)[C@@](C)(F)[C@@H](O)[SiH2]C
Product: C[SiH2][C@@H]1OC(C)(C)[C@@]1(C)F
Barrier: 65.0 ± 0.7 kcal/mol
Reaction energy: 2.7 ± 0.7 kcal/mol

Reactant: C=C(C)[C@@](C)(F)[C@@H](O)[SiH2]C
Product: C[C@@H]1C[Si@H](C)[C@H](O)[C@]1(C)F
Barrier: 72.0 ± 0.8 kcal/mol
Reaction energy: -20.6 ± 0.7 kcal/mol

Reactant: C=C(C)[C@@](C)(F)[C@@H](O)[SiH2]C
Product: C[SiH2][C@@H]1OC[C@H](C)[C@@]1(C)F
Barrier: 83.5 ± 0.7 kcal/mol
Reaction energy: -8.7 ± 0.7 kcal/mol

Reactant: CPOOCO
Product: CP=O.OCO
Barrier: 7.4 ± 2.0 kcal/mol
Reaction energy: -49.1 ± 0.4 kcal/mol